Isomers, calculated energies in kcal/mol (electronic energies, gas phase; best shapes found; ±0.7 kcal/mol)

NC1=NCC[C@@H](N)[C@H]1CO  0.0
CC/N=C(N)/C(=C\N)CO  8.6
C=N/C(N)=C(/CO)C(C)N  30.1
CC1[NH2+]C[N-]C(N)=C1CO  45.4